Easiest reactions found, calculated (gas phase, electronic energies; products apart; closed-shell steps only; ±0.02 eV)

CNC1CCN([SiH3])C1
* CN.[SiH3]N1CC=CC1, barrier 3.02 eV, energy change 0.80 eV
* CNC1[CH-]C[NH+]([SiH3])C1, barrier 3.32 eV, energy change 3.18 eV
* CN[C-]1CC[NH+]([SiH3])C1, barrier 3.48 eV, energy change 3.42 eV
* CCN([SiH3])C/C=N/C, barrier 4.15 eV, energy change 0.42 eV
* CCN([SiH3])C/C=N\C, barrier 4.40 eV, energy change 0.57 eV